Computed activation energies (electronic energies, gas phase; from a machine-learned potential)

reactant: CC/C(=[CH:1]/CC=O)[CH:2](Br)[CH2:3][OH:4]
product: CC/C([CH2:1]CC=O)=[CH:2]/Br.[CH2:3]=[O:4]
bonds: broken C2–C3, O4–H5; formed C1–H5
barrier: 221 ± 3 kJ/mol

reactant: CC/C(=C/CC=O)[CH:1]([Br:2])[CH2:3]O
product: CCC(=C/CC=O)/[CH:1]=[CH:3]/O.[BrH:2]
bonds: broken C1–Br2, C3–H4; formed Br2–H4
barrier: 232 ± 9 kJ/mol

reactant: CC/[C:1](C(Br)C[OH:3])=[CH:2]/CC=O
product: CC[C@:1]1([CH2:2]CC=O)[C@H](Br)C[O:3]1
bonds: broken O3–H4; formed C1–O3, C2–H4
barrier: 292 ± 3 kJ/mol

reactant: CC/C(=C/[CH2:1]C=[O:2])C(Br)CO
product: CC/C(=C/[CH:1]=C/[OH:2])C(Br)CO
bonds: broken C1–H3; formed O2–H3
barrier: 294 ± 3 kJ/mol

reactant: CC/C(=C/[CH2:1]C=O)[CH:2](Br)[CH2:3]O
product: CCC(/C=[CH:1]/C=O)=[CH:2]\Br.O[CH3:3]
bonds: broken C1–H4, C2–C3; formed C3–H4
barrier: 321 ± 9 kJ/mol